Calculated reactions, lowest barriers found (gas phase, electronic energies; reactants and products apart; closed-shell steps only; from a machine-learned potential)

reaction, reaction energy, barrier (eV)
CSC(=O)[C@]1(S)N[C@]1(C)N>>CS/C([O-])=C(\S)NC(C)=[NH2+]  -0.29 ± 0.03  0.65 ± 0.03
CSC(=O)[C@]1(S)N[C@]1(C)N>>CSC(=O)C(N)(S)C(C)=N  -0.60 ± 0.03  1.52 ± 0.03
CSC(=O)[C@]1(S)N[C@]1(C)N>>CSC(=O)[C@@]1(N)S[C@@]1(C)N  -0.57 ± 0.03  2.10 ± 0.04
CSC(=O)[C@]1(S)N[C@]1(C)N>>CSC(=O)C1=NC1(C)N.S  +1.30 ± 0.03  2.94 ± 0.03
CC[C@H]1CO[C@H](F)O1>>C/C=C/COC(O)F  +0.48 ± 0.03  2.95 ± 0.03
CC[C@H]1CO[C@H](F)O1>>CCC(F)COC=O  -0.10 ± 0.02  3.22 ± 0.02
CC[C@H]1CO[C@H](F)O1>>CCCC=O.O=CF  +0.44 ± 0.02  3.34 ± 0.03
CC[C@H]1CO[C@H](F)O1>>CCC(C)=O.O=CF  +0.13 ± 0.02  3.67 ± 0.02
CC[C@H]1CO[C@H](F)O1>>C[C@@H]1CO[C@@H](F)OC1  +0.05 ± 0.02  4.01 ± 0.02
CC[C@H]1CO[C@H](F)O1>>CCCCOC(=O)F  -0.55 ± 0.02  4.19 ± 0.03
CC[C@H]1CO[C@H](F)O1>>CCC(C)OC(=O)F  -0.72 ± 0.02  4.46 ± 0.09
CC(C)(C)C1(C)CCS1>>C=C(CCS)C(C)(C)C  +0.21 ± 0.03  2.28 ± 0.09
CC(C)(C)C1(C)CCS1>>C=C(C)C(C)(C)C.C=S  +1.32 ± 0.03  2.39 ± 0.09
CC(C)(C)C1(C)CCS1>>CC1(C)CCSC1(C)C  -0.69 ± 0.03  3.11 ± 0.03
N=NC(=O)C=O.NSC(O)C=O>>N=NC(O)(C=O)O/C=C(/O)SN  -0.34 ± 0.04  1.52 ± 0.04